Computed reactant, transition state and product (gas phase, electronic energies; from a machine-learned potential, ±2 kJ/mol)

C/N=C(\C)C1=C(C)C1 → C=C1C/C1=C(\C)NC ([1,5] hydrogen shift)

19
reactant, positions in Å
C 1.8 -0.5 -2.2
N 1.3 -0.1 -0.9
C 0.0 -0.2 -0.7
C -1.0 -0.7 -1.7
C -0.5 0.2 0.6
C -0.2 0.6 1.8
C 0.7 1.0 2.9
C -1.7 0.3 1.5
H 1.3 0.1 -3.0
H 2.9 -0.4 -2.3
H 1.6 -1.6 -2.5
H -2.0 -0.6 -1.3
H -0.9 -0.1 -2.7
H -0.8 -1.7 -2.0
H 0.6 0.3 3.7
H 1.7 1.0 2.5
H 0.4 2.0 3.3
H -2.3 1.2 1.3
H -2.2 -0.6 1.8

19
transition state, 153 kJ/mol above the reactant
C 1.9 -0.5 -1.3
N 1.0 0.3 -0.5
C -0.3 0.2 -0.6
C -1.0 -0.6 -1.7
C -1.1 0.9 0.4
C -0.5 0.9 1.6
C 0.8 0.7 2.1
C -1.9 0.3 1.5
H 1.8 -0.1 -2.4
H 2.9 -0.4 -1.0
H 1.6 -1.5 -1.4
H -2.0 -0.5 -1.7
H -0.6 -0.3 -2.7
H -0.7 -1.6 -1.6
H 0.9 0.3 3.1
H 1.2 0.3 0.9
H 1.4 1.6 1.9
H -2.8 0.9 1.8
H -2.0 -0.8 1.6

19
product, 1 kJ/mol relative to the reactant
C 1.9 -0.4 -1.9
N 1.2 0.3 -0.9
C -0.1 -0.0 -0.6
C -1.0 -0.4 -1.7
C -0.6 0.1 0.7
C -0.4 0.5 2.0
C 0.4 0.8 3.0
C -1.8 0.1 1.6
H 1.4 -0.3 -2.9
H 2.9 -0.0 -2.0
H 2.0 -1.5 -1.7
H -2.0 -0.5 -1.4
H -1.0 0.3 -2.5
H -0.7 -1.4 -2.2
H -0.1 1.0 4.0
H 1.7 0.5 -0.0
H 1.4 1.0 2.9
H -2.5 0.9 1.5
H -2.2 -0.9 1.9

Bond lengths, start to saddle to product (Å; atoms in order): C7-H16 1.09, 1.40, 3.39; N2-H16 3.65, 1.35, 1.01


CNC1N=C=C(C)N1C → C/N=C(\C)[C]/N=C\NC (ring opening)

20
reactant, positions in Å
C -0.6 3.0 -0.4
N 0.2 1.8 -0.2
C -0.6 0.6 -0.2
N -1.1 0.1 -1.5
C -0.7 -1.1 -1.8
C 0.0 -1.5 -0.6
C 0.6 -2.9 -0.4
N 0.1 -0.6 0.3
C 0.7 -0.5 1.6
H -1.3 3.1 0.5
H 0.0 3.8 -0.4
H -1.2 3.0 -1.3
H 0.8 1.7 -1.0
H -1.5 0.8 0.4
H -0.2 -3.6 -0.2
H 1.0 -3.2 -1.3
H 1.3 -2.9 0.4
H 1.5 -1.3 1.7
H -0.0 -0.7 2.4
H 1.2 0.5 1.7

20
transition state, 51 kJ/mol above the reactant
C -0.6 3.1 -0.2
N -0.1 1.9 -0.7
C -0.9 0.8 -0.7
N -1.0 -0.1 -1.7
C -0.6 -1.3 -1.8
C 0.2 -1.6 -0.5
C 0.9 -2.8 -0.3
N 0.0 -0.7 0.4
C 0.6 -0.7 1.8
H -1.2 3.0 0.7
H 0.2 3.8 -0.0
H -1.3 3.6 -1.0
H 0.5 1.9 -1.5
H -1.8 0.8 -0.0
H 0.3 -3.6 0.2
H 1.1 -3.2 -1.3
H 1.8 -2.7 0.2
H 1.1 -1.6 2.0
H -0.3 -0.6 2.5
H 1.2 0.1 1.9

20
product, -10 kJ/mol relative to the reactant
C -0.9 3.7 -1.8
N -0.2 2.5 -1.2
C -1.1 1.6 -0.6
N -0.8 0.3 -0.6
C -0.7 -0.9 -0.6
C 0.2 -1.6 0.4
C 1.3 -2.4 -0.1
N -0.2 -1.5 1.6
C 0.5 -2.3 2.6
H -1.5 4.2 -1.0
H -0.1 4.4 -2.2
H -1.6 3.4 -2.6
H 0.4 2.1 -1.8
H -1.9 2.0 -0.0
H 1.1 -3.4 -0.1
H 1.5 -2.1 -1.2
H 2.2 -2.2 0.5
H 0.8 -3.3 2.2
H -0.2 -2.4 3.5
H 1.4 -1.8 2.9

Bond lengths, start to saddle to product (Å; atoms in order): C3-N8 1.49, 2.01, 3.87